Lowest calculated barriers found (gas phase, no zero-point energy; ±3 kJ/mol)

On1o[nH]snc(F)c1=S
- [O-][NH+]1SN=C(F)/C(=N/O)S1: Ea = 46 kJ/mol; ΔE -19 kJ/mol  ([2,3] sigmatropic shift)
- O=NC(=S)/C(F)=N\SNO: Ea = 222 kJ/mol; ΔE -19 kJ/mol